Calculated barriers (gas phase, electronic energies; relative to the pair in contact; from a machine-learned potential, ±0.3 kcal/mol)

reactant: COOCc1ccco1.[OH-]
product: O.[O-]COCc1ccco1
barrier: 1.3 kcal/mol

reactant: C=C[O-].COOC
product: C=C[O-].COCO
barrier: 12.6 kcal/mol

reactant: C=C[O-].COOC
product: C=C[O-].C=O.CO
barrier: 23.4 kcal/mol

reactant: C=C[O-].COOC
product: C=COC.CO[O-]
barrier: 29.3 kcal/mol